Calculated reactions and barriers (gas phase, no zero-point energy; products apart; from a machine-learned potential, ±2 kJ/mol)

C=[C:1](C1=[CH:4]C1)[O:2]C#[N:3] → C=[C:1]=C1C[CH:4]1[N:3]=C=[O:2] ([3,3] sigmatropic shift): broken C1–O2; formed N3–C4; barrier 129 kJ/mol; ΔE = -102 kJ/mol

C([O:3][C:2](C1=CC1)=[CH2:1])#[N:4] → C(=[O:3])=[NH:4].C1=C([C:2]#[CH:1])C1 (loss of isocyanic acid): broken C1–H5, C2–O3; formed N4–H5; barrier 192 kJ/mol; ΔE = 26 kJ/mol

C=C(O[C:1]#[N:2])[C:3]1=C[CH2:4]1 → C=C1O[C:1](=[NH:2])[C:3]12C=[CH:4]2 (rearrangement): broken C4–H5; formed C1–C3, N2–H5; barrier 249 kJ/mol; ΔE = -15 kJ/mol

N#COC(C1=C[CH2:2]1)=[CH2:1] → N#COC(=C1C=[CH:2]1)[CH3:1] ([1,5] hydrogen shift): broken C2–H3; formed C1–H3; barrier 275 kJ/mol; ΔE = 22 kJ/mol

N#COC(C1=[CH:2]C1)=[CH2:1] → N#COC1=C2C[CH:2]2[CH2:1]1 (ring closure (ring of 4)): formed C1–C2; barrier 282 kJ/mol; ΔE = 110 kJ/mol